Computed barriers for different R in [R]CC#N with ozone (addition) (electronic energies, gas phase; relative to separate molecules; lowest routes found; machine-learned potential)

R = trifluoromethyl: N#CCC(F)(F)F.O=[O+][O-] → N#CC(OOO)C(F)(F)F

| R | barrier (eV) | reaction energy (eV) |
|---|---|---|
| 4-aminophenyl | 0.81 ± 0.10 | -1.80 ± 0.04 |
| cyclopropyl | 1.04 ± 0.09 | -1.79 ± 0.03 |
| bromo | 1.13 ± 0.09 | -1.69 ± 0.02 |
| methyl | 1.15 ± 0.09 | -1.78 ± 0.02 |
| methylsulfonyl | 1.34 ± 0.09 | -1.56 ± 0.03 |
| trifluoromethyl | 1.37 ± 0.09 | -1.50 ± 0.03 |